Calculated reactions, lowest barriers found (gas phase, electronic energies; reactants and products apart; closed-shell steps only)

# CC(C)C(C)(N)[SiH3]
- CC(C)C(C)([NH3+])[SiH2-]: energy change 181 ± 2 kJ/mol, activation energy 228 ± 2 kJ/mol
- C=C([SiH3])C(C)C.N: energy change 54 ± 2 kJ/mol, activation energy 292 ± 2 kJ/mol
- C.CC(C)C(=N)[SiH3]: energy change 55 ± 2 kJ/mol, activation energy 325 ± 9 kJ/mol
- CC(N)=[SiH2].CCC: energy change 147 ± 2 kJ/mol, activation energy 382 ± 2 kJ/mol
- CC(=N)[SiH3].CCC: energy change 67 ± 2 kJ/mol, activation energy 424 ± 2 kJ/mol
- CC(N)C(C)(C)[SiH3]: energy change -8 ± 2 kJ/mol, activation energy 428 ± 2 kJ/mol

# B1CC2=NNC=C12.CC1=CC=CC1
- C[C@H]1C=C[C@H](B2CC3=NNC=C23)C1: energy change -111 ± 4 kJ/mol, activation energy 60 ± 4 kJ/mol
- CC1(B2CC3=NNC=C23)C=CCC1: energy change -111 ± 4 kJ/mol, activation energy 76 ± 4 kJ/mol
- CC1=CC([BH-]2CC3=C2C[NH+]=N3)C=C1: energy change 86 ± 4 kJ/mol, activation energy 127 ± 4 kJ/mol
- C[C@]1([C@H]2BC3=CNN=C32)C=CCC1: energy change -76 ± 4 kJ/mol, activation energy 193 ± 9 kJ/mol

# C=C1OP(N)CC1F
- CC(=O)C(F)CP=N: energy change 113 ± 2 kJ/mol, activation energy 200 ± 2 kJ/mol
- C=C(O)C(F)CP=N: energy change 162 ± 2 kJ/mol, activation energy 242 ± 2 kJ/mol
- C=C1C=CP(N)O1.F: energy change 35 ± 2 kJ/mol, activation energy 243 ± 2 kJ/mol
- NP1CC(=O)C(F)C1: energy change 30 ± 2 kJ/mol, activation energy 260 ± 2 kJ/mol
- C=CC(=C)OP(N)F: energy change -52 ± 2 kJ/mol, activation energy 266 ± 2 kJ/mol
- NP1C[C@H]2C[C@@]2(F)O1: energy change 52 ± 2 kJ/mol, activation energy 305 ± 9 kJ/mol
- C=C(O)C(F)/C=P/N: energy change 144 ± 2 kJ/mol, activation energy 321 ± 2 kJ/mol
- C=C(OP=N)C(C)F: energy change 79 ± 2 kJ/mol, activation energy 352 ± 2 kJ/mol

# C[C@]12C[C@H]1OCN2
- CC1=NCOC1C: energy change -104 ± 2 kJ/mol, activation energy 290 ± 2 kJ/mol
- C=C1CC1OCN: energy change 93 ± 2 kJ/mol, activation energy 316 ± 2 kJ/mol
- CC1(NCO)C=C1: energy change 125 ± 2 kJ/mol, activation energy 320 ± 2 kJ/mol
- CC1=CCOCN1: energy change -72 ± 2 kJ/mol, activation energy 354 ± 2 kJ/mol

# C=CC/C=N\C.C=C[C@]12C[C@H]1O2
- C=CC[C@H](CC[C@]12C[C@H]1O2)N=C: energy change -106 ± 4 kJ/mol, activation energy 128 ± 4 kJ/mol
- C=CC[C@H](N=C)[C@H](C)[C@]12C[C@H]1O2: energy change -110 ± 4 kJ/mol, activation energy 141 ± 4 kJ/mol

# CC1CC(Br)=C1C1=CC(=N)C1
- C=C(C=C=N)C1=C(Br)CC1C: energy change 13 ± 3 kJ/mol, activation energy 157 ± 3 kJ/mol
- CC1C=C(Br)C1=C1CC(=N)C1: energy change 29 ± 3 kJ/mol, activation energy 339 ± 3 kJ/mol
- C=C(CC#N)C1=C(Br)CC1C: energy change -89 ± 3 kJ/mol, activation energy 348 ± 3 kJ/mol
- C[C@]12C[C@]1(Br)C2=C1CC(=N)C1: energy change 137 ± 3 kJ/mol, activation energy 352 ± 3 kJ/mol

# CC1(CC=O)CCCC1=O
- C[C@]12C=CO[C@@]1(O)CCC2: energy change 19 ± 2 kJ/mol, activation energy 192 ± 2 kJ/mol
- C[C@]12CCC=C1O[C@@H](O)C2: energy change 50 ± 2 kJ/mol, activation energy 207 ± 2 kJ/mol
- C=CO.CC1=CCCC1=O: energy change 110 ± 2 kJ/mol, activation energy 244 ± 2 kJ/mol
- C=C1CCCC1=O.C=CO: energy change 142 ± 2 kJ/mol, activation energy 260 ± 2 kJ/mol
- CC1(CC=O)CCC=C1O: energy change 54 ± 2 kJ/mol, activation energy 326 ± 2 kJ/mol
- C/C(=C/C=O)CCCC=O: energy change 91 ± 2 kJ/mol, activation energy 347 ± 2 kJ/mol
- C=C(C)C(=O)CCC.[C-]#[O+]: energy change 70 ± 2 kJ/mol, activation energy 365 ± 2 kJ/mol
- C/C(=C/CCC=O)CC=O: energy change 97 ± 2 kJ/mol, activation energy 386 ± 2 kJ/mol
- C=CCC(C)(C=O)CC=O: energy change 109 ± 2 kJ/mol, activation energy 392 ± 2 kJ/mol

# O=C=C=C=C(C=O)C1=CCN1
- O=CC1=C2NCC2C(=O)C#C1: energy change 3 ± 3 kJ/mol, activation energy 129 ± 3 kJ/mol
- C=CC(=N)C(=C=C=C=O)C=O: energy change -73 ± 3 kJ/mol, activation energy 130 ± 3 kJ/mol

# C[C@H]1ON[C@]1(N)O
- CC1ONC1=O.N: energy change 17 ± 2 kJ/mol, activation energy 157 ± 2 kJ/mol
- CC(ON)C(N)=O: energy change -97 ± 2 kJ/mol, activation energy 158 ± 2 kJ/mol
- CC1ON=C1N.O: energy change 33 ± 2 kJ/mol, activation energy 222 ± 2 kJ/mol
- CCONC(N)=O: energy change -100 ± 2 kJ/mol, activation energy 281 ± 2 kJ/mol

# C#CC(=N)C=C=N
- C#C/C(N)=C/C#N: energy change -110 ± 2 kJ/mol, activation energy 187 ± 2 kJ/mol
- C=C1C(=N)C1C#N: energy change -13 ± 2 kJ/mol, activation energy 189 ± 2 kJ/mol
- C#CC(=N)C1C=N1: energy change 88 ± 2 kJ/mol, activation energy 278 ± 2 kJ/mol

# O[C@]12CC[C@H](CO1)O2
- O=C1CCC(CO)O1: energy change -52 ± 1 kJ/mol, activation energy 179 ± 1 kJ/mol
- O=C1CCC(O)CO1: energy change -32 ± 1 kJ/mol, activation energy 240 ± 1 kJ/mol
- OCC1CC=C(O)O1: energy change 53 ± 1 kJ/mol, activation energy 241 ± 1 kJ/mol
- CCC1COC(=O)O1: energy change -64 ± 1 kJ/mol, activation energy 312 ± 1 kJ/mol
- O[C@H]1O[C@H]2CO[C@@H]1C2: energy change 45 ± 1 kJ/mol, activation energy 412 ± 1 kJ/mol

# CC1=C=C(C)OCCC1
- CC#CC(C)CCC=O: energy change -43 ± 2 kJ/mol, activation energy 196 ± 2 kJ/mol
- C=CC/C(C)=C/C(C)=O: energy change -111 ± 2 kJ/mol, activation energy 222 ± 2 kJ/mol
- CC(=O)C1=C(C)CCC1: energy change -195 ± 2 kJ/mol, activation energy 242 ± 2 kJ/mol
- C=CCOC(C)C#CC: energy change 44 ± 2 kJ/mol, activation energy 243 ± 2 kJ/mol
- CC#C/C(C)=C\CCO: energy change -18 ± 2 kJ/mol, activation energy 254 ± 2 kJ/mol
- C=C(C#CC)CCCO: energy change -4 ± 2 kJ/mol, activation energy 266 ± 2 kJ/mol